Easiest reactions found, calculated (electronic energies, gas phase; relative to separate molecules; machine-learned potential, ±0.7 kcal/mol)

reactant: C=C1O[SiH2]1.N=C=C1CO1
product: N#C[C@@]1(C[C@H]2O[SiH2]2)CO1
reaction energy: -71 kcal/mol
barrier: 12 kcal/mol

reactant: C=C1O[SiH2]1.N=C=C1CO1
product: C[C@@]1([C@@]2(C#N)CO2)O[SiH2]1
reaction energy: -75 kcal/mol
barrier: 12 kcal/mol